Lowest calculated barriers found (electronic energies, gas phase; relative to separate molecules; products apart, ions in contact; closed-shell steps only)

Start: O=C1CCC(O)(Cl)S1
→ Cl.O=C1CCC(=O)S1: barrier 105 ± 2 kJ/mol; ΔE 0 ± 2 kJ/mol
→ O=C(Cl)CCC(O)=S: barrier 133 ± 2 kJ/mol; ΔE 12 ± 2 kJ/mol
→ O=C(O)CCC(=S)Cl: barrier 202 ± 2 kJ/mol; ΔE 11 ± 2 kJ/mol
→ O=C(S)CCC(=O)Cl: barrier 205 ± 2 kJ/mol; ΔE 4 ± 2 kJ/mol
Start: CC(O)(F)SS.CNC#COC
→ CN[C][C@@H](OC)SS[C@](C)(O)F: barrier 51 ± 4 kJ/mol; ΔE -101 ± 4 kJ/mol
→ CN[C][C@@H](C[C@](O)(F)SS)OC: barrier 183 ± 4 kJ/mol; ΔE -89 ± 4 kJ/mol
Start: CC(C)OCC(O)(F)CC=S
→ C=CS.CC(C)OCC(=O)F: barrier 157 ± 3 kJ/mol; ΔE 44 ± 3 kJ/mol
→ CC(C)OCC(=O)CC=S.F: barrier 196 ± 3 kJ/mol; ΔE 49 ± 3 kJ/mol
→ C=CC.OCC(O)(F)CC=S: barrier 272 ± 3 kJ/mol; ΔE 70 ± 3 kJ/mol
→ CC(C)O/C=C(\F)CC=S.O: barrier 348 ± 3 kJ/mol; ΔE 101 ± 3 kJ/mol
→ COC(C)C.O=C(F)CC=S: barrier 384 ± 3 kJ/mol; ΔE 46 ± 3 kJ/mol
Start: CC(N)([SiH3])CCCS
→ CC([NH3+])([SiH2-])CCCS: barrier 230 ± 2 kJ/mol; ΔE 178 ± 2 kJ/mol
→ C=C([SiH3])CCCS.N: barrier 293 ± 2 kJ/mol; ΔE 52 ± 2 kJ/mol
→ C=CCC(C)(N)[SiH3].S: barrier 309 ± 2 kJ/mol; ΔE 85 ± 2 kJ/mol
→ CC(=N)[SiH3].CCCS: barrier 422 ± 2 kJ/mol; ΔE 66 ± 2 kJ/mol
Start: C=C1N=CC1(CC)CC
→ C=C=NC=C(CC)CC: barrier 174 ± 3 kJ/mol; ΔE -7 ± 3 kJ/mol
→ C=C.C=C1NC=C1CC: barrier 259 ± 3 kJ/mol; ΔE 140 ± 3 kJ/mol
→ CC[C@@]12C=N[C@]1(C)CC2: barrier 283 ± 9 kJ/mol; ΔE 3 ± 3 kJ/mol
→ [C-]#[N+]C(=C)C(CC)CC: barrier 298 ± 3 kJ/mol; ΔE -29 ± 3 kJ/mol
Start: C#CC(=O)C(N)(Cl)C=C
→ C#CC(=O)C(=N)C=C.Cl: barrier 112 ± 3 kJ/mol; ΔE 64 ± 3 kJ/mol
→ N/C(Cl)=C/CC=C=C=O: barrier 130 ± 3 kJ/mol; ΔE -7 ± 3 kJ/mol
→ C=C=C(N)Cl.C=C=C=O: barrier 291 ± 3 kJ/mol; ΔE 185 ± 3 kJ/mol
Start: C#COc1c[nH]c(N)c1
→ C#COC1=CC(N)=NC1: barrier 188 ± 3 kJ/mol; ΔE 3 ± 3 kJ/mol
→ C=C1OC12C=NC(N)=C2: barrier 319 ± 3 kJ/mol; ΔE -21 ± 3 kJ/mol
→ C#COC1=CNC(=N)C1: barrier 320 ± 3 kJ/mol; ΔE 35 ± 3 kJ/mol
Start: CC#CC(=O)C(F)S
→ CC#C[C@@]1(O)S[C@@H]1F: barrier 130 ± 2 kJ/mol; ΔE 39 ± 2 kJ/mol
→ CC=C=C=O.FC=S: barrier 175 ± 2 kJ/mol; ΔE 96 ± 2 kJ/mol
→ CC#CC(=O)C=S.F: barrier 209 ± 2 kJ/mol; ΔE 48 ± 2 kJ/mol
→ CC1=CC(=O)C(F)S1: barrier 238 ± 2 kJ/mol; ΔE -156 ± 2 kJ/mol
→ C/C=C1/SC(F)C1=O: barrier 252 ± 2 kJ/mol; ΔE -79 ± 2 kJ/mol
→ C=C=C=C(O)C(F)S: barrier 260 ± 2 kJ/mol; ΔE 74 ± 2 kJ/mol
→ CC#C/C(O)=C(\F)S: barrier 276 ± 2 kJ/mol; ΔE 32 ± 2 kJ/mol
Start: COC1=C=NC(C)C=C1Cl
→ C/C=C/C(Cl)=C(\C#N)OC: barrier 37 ± 9 kJ/mol; ΔE -194 ± 3 kJ/mol
→ C/C=C\C(Cl)=C(/C#N)OC: barrier 40 ± 9 kJ/mol; ΔE -180 ± 3 kJ/mol
→ COC1=C(Cl)CC(C)=N[C]1: barrier 142 ± 3 kJ/mol; ΔE 5 ± 3 kJ/mol
→ CC1=NC(C)C=C(Cl)C1=O: barrier 150 ± 3 kJ/mol; ΔE -303 ± 3 kJ/mol
→ COc1[c-][nH+]c(C)cc1Cl: barrier 150 ± 3 kJ/mol; ΔE -166 ± 3 kJ/mol
→ COC1=C(Cl)[C@@H]2C1=N[C@@H]2C: barrier 186 ± 3 kJ/mol; ΔE 77 ± 3 kJ/mol
→ COC1C#[N+][C-](C)C=C1Cl: barrier 239 ± 9 kJ/mol; ΔE 35 ± 9 kJ/mol
Start: F[C@@H]1CO[C@@H](S)C1
→ OCC(F)CC=S: barrier 161 ± 2 kJ/mol; ΔE 42 ± 2 kJ/mol
→ FC1C=COC1.S: barrier 238 ± 2 kJ/mol; ΔE 77 ± 2 kJ/mol
→ F.SC1C=CCO1: barrier 264 ± 2 kJ/mol; ΔE 59 ± 2 kJ/mol
→ F.SC1CC=CO1: barrier 288 ± 2 kJ/mol; ΔE 49 ± 2 kJ/mol
→ CC(F)COC=S: barrier 330 ± 2 kJ/mol; ΔE 14 ± 2 kJ/mol
Start: C[SiH](CC(O)O)NN
→ C=CO.C[SiH](O)NN: barrier 183 ± 3 kJ/mol; ΔE -21 ± 2 kJ/mol
→ C[SiH](CC=O)NN.O: barrier 199 ± 2 kJ/mol; ΔE 37 ± 2 kJ/mol
→ CN[SiH](N)CC(O)O: barrier 279 ± 2 kJ/mol; ΔE -167 ± 2 kJ/mol
→ C[SiH](/C=C/O)NN.O: barrier 282 ± 2 kJ/mol; ΔE 72 ± 2 kJ/mol
→ C[SiH](C)NN.O=CO: barrier 335 ± 2 kJ/mol; ΔE 6 ± 2 kJ/mol
→ C=[SiH]NN.CC(O)O: barrier 386 ± 2 kJ/mol; ΔE 220 ± 2 kJ/mol
Start: CC(C)=C(N)[O-]
→ CC(C)=C([NH-])O: barrier 144 ± 2 kJ/mol; ΔE 54 ± 2 kJ/mol
→ CC(C)C(=N)[O-]: barrier 164 ± 2 kJ/mol; ΔE -75 ± 2 kJ/mol
→ CC#C[O-].CN: barrier 516 ± 9 kJ/mol; ΔE 118 ± 2 kJ/mol